Computed reactions and their energies (electronic energies, gas phase; relative to separate molecules; ±0.03 eV)

**CC(Cl)NO.O=CN1CS1**

| product | reaction energy (eV) | kind |
|---|---|---|
| C[C@H](Cl)N(O)[C@@H](O)N1CS1 | -0.57 | addition |